Calculated reactions, lowest barriers found (gas phase, electronic energies; products apart; closed-shell steps only; from a machine-learned potential)

product, reaction energy, barrier (kcal/mol)

From O=C1CC(F)N1
C=CF.N=C=O	+15.5 ± 0.4	55.3 ± 0.4
N=CCC(=O)F	-2.1 ± 0.4	60.0 ± 0.4
F.O=C1C=CN1	+34.1 ± 0.4	61.4 ± 0.4
F.O=C1CC=N1	+28.6 ± 0.4	61.8 ± 0.5
C=C=O.N=CF	+30.9 ± 0.4	63.8 ± 0.4
OC1=NC(F)C1	+16.8 ± 0.4	64.9 ± 0.4
NC(F)C=C=O	+12.2 ± 0.4	83.0 ± 0.4
OC1=CC(F)N1	+33.0 ± 0.4	89.2 ± 0.4
CC(F)N=C=O	-8.0 ± 0.4	104.3 ± 0.5

From C#CC[C@H]1C(=O)N[C@H]1c1cccs1
C#CC/C=C\c1cccs1.N=C=O	+10.0 ± 0.9	49.4 ± 0.9
C#CC[C@H]1C(O)=N[C@H]1c1cccs1	+15.6 ± 0.9	64.4 ± 0.9
C#CC[C@@H]1[C@H](c2cccs2)N1C=O	+20.6 ± 0.9	96.1 ± 0.9
C1=CO[C@@H]2N[C@@H](c3cccs3)[C@H]2C=1	+60.9 ± 0.9	100.4 ± 0.9
C#CCCC(N=C=O)c1cccs1	-7.0 ± 0.9	100.6 ± 0.9